Calculated reactions, lowest barriers found (gas phase, electronic energies; products apart)

O=CC1=C(N=O)CCCC1

| product | reaction energy (kJ/mol) | barrier (kJ/mol) | kind |
|---|---|---|---|
| O=C=C1CCCC/C1=N/O | -58 ± 3 | 108 ± 3 | [1,5] hydrogen shift |
| O=C[C@]12C[C@H]1CC/C2=N\O | -23 ± 3 | 358 ± 3 |  |

C[C@H]1OCCO[C@]1(C)O

| product | reaction energy (kJ/mol) | barrier (kJ/mol) | kind |
|---|---|---|---|
| CC(=O)C(C)OCCO | 28 ± 2 | 191 ± 2 |  |
| CC1=C(C)OCCO1.O | 64 ± 2 | 295 ± 2 | loss of water |
| C=CC(C)(O)OCCO | 60 ± 2 | 322 ± 2 |  |
| C.CC1OCCOC1=O | 15 ± 2 | 343 ± 2 | loss of methane |
| C=CO[C@](C)(O)[C@@H](C)O | 25 ± 2 | 353 ± 2 |  |
| C=COC(C)C(C)(O)O | 28 ± 2 | 360 ± 2 |  |
| C[C@H]1O[C@H](C)[C@@](C)(O)O1 | -37 ± 2 | 404 ± 2 |  |